Calculated relative energies of isomers, kcal/mol (gas phase, electronic energies; best shapes found; from a machine-learned potential)

| isomer | energy |
|---|---|
| C/C=C/[CH+]/C=C/CCOC | 0.0 |
| COCC/C=C/[CH+]C1CC1 | 13.0 ± 0.4 |
| C=[O+]CC[C@H]1C[C@@H]1C1CC1 | 31.3 ± 0.4 |

| isomer | energy |
|---|---|
| O=C/C=C/C(F)(F)F | 0.0 |
| O=CC(F)C=C(F)F | 20.2 ± 0.6 |
| OC=C=CC(F)(F)F | 23.6 ± 0.6 |
| FC(F)(F)C1C=CO1 | 25.8 ± 0.6 |
| O=C[C@H]1[C@H](F)C1(F)F | 32.9 ± 0.6 |

| isomer | energy |
|---|---|
| C=N/C=C\C(C)O | 0.0 |
| C=N/C=C/C(C)O | 0.9 ± 0.5 |
| C[C@H](O)[C@@H]1C=NC1 | 6.8 ± 0.5 |

| isomer | energy |
|---|---|
| CC(C)=CCCC=S | 0.0 |
| C=CCC(C)(C)C=S | 1.4 ± 0.6 |
| C[C@H]1S[C@]1(C)C1CC1 | 1.7 ± 0.6 |
| CC(C)(C=S)C1CC1 | 7.8 ± 0.6 |

| isomer | energy |
|---|---|
| C#CC1(C)COC1=C | 0.0 |
| C#CC=C=C(C)CO | 4.8 ± 0.3 |
| C#CC(C)=C=CCO | 5.3 ± 0.3 |
| C#CC(C)(C#C)CO | 9.6 ± 0.3 |

| isomer | energy |
|---|---|
| O=C/C=C/OC(F)(F)F | 0.0 |
| O=C=CCOC(F)(F)F | 1.6 ± 0.6 |
| FC(F)(F)OC1C=CO1 | 24.9 ± 0.6 |
| OC=C=COC(F)(F)F | 26.2 ± 0.6 |

| isomer | energy |
|---|---|
| BCCO | 0.0 |
| BC(C)O | 1.9 ± 0.3 |
| [BH3-][OH+]C=C | 16.2 ± 0.3 |
| [BH3-]CC=[OH+] | 16.7 ± 0.3 |
| [OH2+]C1[BH2-]C1 | 50.5 ± 0.3 |

| isomer | energy |
|---|---|
| CNNC1=C(F)CCS1 | 0.0 |
| CN/N=C\C1(F)CCS1 | 2.5 ± 0.6 |
| C/N=N/C=C(\F)CCS | 4.8 ± 0.6 |
| CNN=C=C(F)CCS | 22.6 ± 0.6 |
| C/N=N/[C]C(F)CCS | 27.2 ± 0.6 |

| isomer | energy |
|---|---|
| CC1=C(N[SiH3])C(C)CCC1 | 0.0 |
| C[C@H]1CCC[C@@H](C)/C1=N/[SiH3] | 2.9 ± 0.7 |
| C=CCC(C)/C(=C/C)N[SiH3] | 23.1 ± 0.7 |

| isomer | energy |
|---|---|
| CSC(C)(C)[Si](N)=S | 0.0 |
| CSC(C)C[Si](N)=S | 0.1 ± 0.6 |
| C=C(C)[Si](N)([S-])[SH+]C | 11.0 ± 0.6 |
| CS[C@]1(C)C[Si@]1(N)S | 24.6 ± 0.6 |
| CS[C@]1(C)C[Si@]1([NH3+])[S-] | 35.8 ± 0.6 |